Isomers by computed energy, eV (gas phase, electronic energies; best shapes found; from a machine-learned potential, ±0.02 eV)

isomer,energy
CC(C(=O)F)=[N+]([O-])[O-],0.00
C/C(F)=C(/[O-])[N+](=O)[O-],1.24
C=C(C(=O)F)N([O-])O,1.58
CO[N+]([O-])=C=C([O-])F,2.13

---

isomer,energy
C=NC(=N)C(=O)Br,0.00
CC1(C(=O)Br)N=N1,0.68
C=C(N=N)C(=O)Br,0.89
O=C(Br)C12CN1N2,2.18